Calculated relative energies of isomers, kJ/mol (gas phase, no zero-point energy; best shapes found; machine-learned potential, ±3 kJ/mol)

| isomer | energy |
|---|---|
| CCCC(O)(Cl)C(=N)CCl | 0 |
| CCC[C@]1(Cl)N[C@]1(O)CCl | 84 |
| CCC/C(Cl)=C(\CCl)NO | 186 |
| CCC[C@H](Cl)[C@@]1(CCl)NO1 | 207 |
| CCC[C@]1(Cl)[C@H](CCl)N1O | 239 |
| CCC/C(Cl)=C(\[CH-]Cl)[NH2+]O | 404 |

| isomer | energy |
|---|---|
| CN1[C@H](O)CN[C@H]1O | 0 |
| CC(CNC=O)NO | 96 |
| CC(CN)N(O)C=O | 106 |
| C[C@H]1CN[C@@H](O)N1O | 125 |
| CC(CNCO)N=O | 221 |

| isomer | energy |
|---|---|
| COC1=C(C)C=C(C)C(P)S1 | 0 |
| COC(=S)C(C)/C=C(/C)C=P | 21 |
| COC(=S)/C(C)=C\C(C)=C/P | 31 |
| CC1=C[C@H](C)[C@@H](P)S[C@@]12CO2 | 33 |

| isomer | energy |
|---|---|
| C[C@H]1CC[C@@](C)(N)[C@H](O)C1 | 0 |
| CC(C)CCC(C)(N)C=O | 48 |
| CC[C@H](C)C[C@@H](O)C(C)=N | 65 |
| CC(=N)CCC(C)CCO | 78 |

| isomer | energy |
|---|---|
| CC1(F)CCCC=C1F | 0 |
| CC1=C(F)C(F)CCC1 | 10 |
| C=C[C@H](F)[C@H](F)C(=C)C | 114 |
| C=CCC(C)/C(F)=C/F | 130 |

| isomer | energy |
|---|---|
| C=CCC/C=N\C(C)C | 0 |
| C=CCN(C=C)C(C)C | 29 |
| C=C[CH-]/[N+](=C\C)C(C)C | 111 |
| [CH-]=C[NH+](CC=C)C(C)C | 294 |

| isomer | energy |
|---|---|
| O=C1CC=[NH+]/C1=C(/[O-])C(O)=S | 0 |
| O=C=C1NCCSC(=O)C1=O | 33 |
| C/C=N/C(=C=O)C(=O)C(O)=S | 72 |
| C=CNC(=C=O)C(=O)C(O)=S | 100 |

| isomer | energy |
|---|---|
| CP1C=NCC1N | 0 |
| C=NCP(C)C=N | 73 |
| C=NCC1NP1C | 85 |
| C=NCN/C=P/C | 92 |
| C=NCN/C=P\C | 97 |

| isomer | energy |
|---|---|
| N=C(CSN)CC(N)O | 0 |
| NN[C@]1(C[C@@H](N)O)CS1 | 75 |
| NN/C(=C/C([NH3+])O)C[S-] | 241 |

| isomer | energy |
|---|---|
| CC(=O)C[C@H](Br)[C@H](C)F | 0 |
| CCC(=O)[C@H](Br)[C@H](C)F | 19 |
| C[C@H]1O[C@H]1[C@H](Br)[C@H](C)F | 114 |